Isomers by computed energy, kcal/mol (gas phase, electronic energies; best shapes found; ±0.5 kcal/mol)

C=C(N)C(C)PO < C[C@@H]1POC[C@@H]1N < C/C=C/COPN < CCC(=N)COP < CCPOCC=N < COPC(C)C=N < C[C@H](P)[C@@H](N)C=O < CC(=P)C(N)CO
0.0, 0.2, 1.6, 14.2, 15.3, 16.5, 17.8, 26.7

C/C=C(\C)C(C)(NC)O[SiH2]C < CC[C@@]1(C)[SiH2]CO[C@@]1(C)NC < C/C=C(\C)C(C)(NC)OC[SiH3]
0.0, 31.6, 46.9